Lowest calculated barriers found (electronic energies, gas phase; products apart; machine-learned potential, ±0.5 kcal/mol)

reactant: C=C=C(Br)C(=C)C=C
product: C=CC1=C(Br)C(=C)C1
barrier: 30 kcal/mol
reaction energy: -12 kcal/mol

reactant: C=C=C(Br)C(=C)C=C
product: C=C=C(Br)C1=CCC1
barrier: 43 kcal/mol
reaction energy: 5 kcal/mol

reactant: C=C=C(Br)C(=C)C=C
product: C#C/C(Br)=C(\C)C=C
barrier: 48 kcal/mol
reaction energy: -4 kcal/mol

---

reactant: CC(=C=CS)CN
product: C/C(=C\C=S)CN
barrier: 47 kcal/mol
reaction energy: -17 kcal/mol

reactant: CC(=C=CS)CN
product: C=N.CC#CCS
barrier: 51 kcal/mol
reaction energy: 24 kcal/mol

reactant: CC(=C=CS)CN
product: C#C/C(C)=C\N.S
barrier: 61 kcal/mol
reaction energy: 12 kcal/mol

reactant: CC(=C=CS)CN
product: CC1=CC(S)NC1
barrier: 76 kcal/mol
reaction energy: -26 kcal/mol

reactant: CC(=C=CS)CN
product: C[C@@H]1CN[C@@H]2S[C@H]12
barrier: 76 kcal/mol
reaction energy: -30 kcal/mol

reactant: CC(=C=CS)CN
product: CC#CC=S.CN
barrier: 81 kcal/mol
reaction energy: 23 kcal/mol